[4+2] cycloaddition, calculated (gas phase, no zero-point energy; relative to separate molecules; machine-learned potential, ±3 kJ/mol)

(barrier, reaction energy; kJ/mol)
C#C/C(Br)=C/O.S=CCC1CP1 | O[C@@H]1S[C@H](C[C@@H]2CP2)C=C=C1Br | 76 | -61
C/C=C\SCO.O=C=C1N=N1 | C[C@@H]1[C@H](SCO)C(=O)C2=NN21 | 58 | -132
S=C1CCNN1.SC1=CCC=N1 | SC1=N[C@@H]2C[C@H]1[C@]1(CCNN1)S2 | 71 | -88
C=C=CC(O)=S.N#CN=C=O | C=C1C=C(O)SC(=O)N1C#N | 88 | -135
C=C1C=CC=N1.CC(=S)SN | C[C@@]1(SN)CC2=N[C@H](C=C2)S1 | 148 | +83
C=C=CC(O)=S.N#CN=C=O | C=C1C=C(O)SC(N=C=O)=N1 | 72 | -169
C=C=CC(O)=S.N#CN=C=O | C=C=CC1(O)N=C=NC(=O)S1 | 90 | +70
C=C=CC(O)=S.N#CN=C=O | O=C1C/C(=C\C(O)=S)N=C=N1 | 141 | -30
C=C=CC(O)=S.N#CN=C=O | C=C1C(=O)N=C=NC1C(O)=S | 111 | -8
C=C1C=CC=N1.CC(=S)SN | C[C@@]1(SN)CC2=C[C@@H](C=N2)S1 | 151 | +80